Loss of carbon monoxide, calculated (gas phase, no zero-point energy; products apart; closed-shell steps only; machine-learned potential)

barrier, reaction energy in kcal/mol
- CC[C@@H](C=O)[C@H](N)Cl → CCCC(N)Cl.[C-]#[O+]: 79.4 ± 0.6, -0.7 ± 0.6
- CP(F)C(=O)CN → CP(F)CN.[C-]#[O+]: 69.0 ± 2.1, +2.2 ± 0.5
- C[Si]1(C(=O)F)CC1 → C[Si]1(F)CC1.[C-]#[O+]: 22.8 ± 0.5, -28.3 ± 0.5
- CC/C(=C/O)CC(=O)Br → C=C(CC)C(O)Br.[C-]#[O+]: 45.7 ± 0.7, +11.2 ± 0.6
- CC[SiH2]C(=O)CF → CC[SiH2]CF.[C-]#[O+]: 79.4 ± 0.5, +1.1 ± 0.5
- CC[C@@H]1C[C@@]1(O)C(=O)C=O → CC[C@@H]1C[C@@]1(O)[C]O.[C-]#[O+]: 62.5 ± 0.4, +47.5 ± 0.4
- O=C(F)[SiH2]CO → OC[SiH2]F.[C-]#[O+]: 13.1 ± 0.4, -30.7 ± 0.4